O=C(O)CC1=CC1 with 14 partners: lowest computed barriers found (gas phase, electronic energies; reactants and products apart)

barrier and reaction energy in kJ/mol
nitrone → CN1C[C@@]2(CC(=O)O)C[C@H]2O1   25 ± 3   -227 ± 3
dimethylborane → CB(C)OC(O)CC1=CC1   31 ± 3   -163 ± 3
formonitrile oxide → O=C(O)C[C@@]12C[C@@H]1C=NO2   33 ± 3   -302 ± 3
hydroxyborane → O=C(O)CC1(BO)CC1   35 ± 3   -258 ± 3
formic acid → O=COC(O)(O)CC1=CC1   58 ± 2   10 ± 2
pyrrole → O=C(O)C[C@@]12C[C@@H]1[C@@H]1C=C[C@H]2N1   60 ± 4   -98 ± 4
isoprene → CC1=CC[C@@H]2C[C@]2(CC(=O)O)C1   63 ± 2   -297 ± 2
pyridine → O=C(O)C[C@@]12C[C@@H]1[C@@H]1C=C[C@H]2C=N1   84 ± 4   -116 ± 4
acetic acid → CC(=O)O[C@@H]1C[C@H]1CC(=O)O   111 ± 2   -161 ± 2
1,3-butadiene → C=CC(C)C1(CC(=O)O)C=C1   142 ± 2   -92 ± 2
dimethylamine → CN(C)C(=O)CC1=CC1.O   144 ± 3   -19 ± 3
2-methoxybutadiene → C=C(OC)C(C)OC(=O)CC1=CC1   153 ± 2   -60 ± 2
ethanol → CCOC1(CC(=O)O)CC1   171 ± 2   -176 ± 2
methyl vinyl ether → COCCO/C(O)=C\C1=CC1   216 ± 2   50 ± 2